Computed reactions and their energies (electronic energies, gas phase; closed-shell steps only; from a machine-learned potential, ±0.02 eV)

# C=C1CO[C@H](C)[C@H]1N
→ C=CC(N)C(=C)CO: energy change +0.63 eV
→ C=C(C)C(N)C(C)=O: energy change -0.30 eV
→ C=C(CO)/C(N)=C/C: energy change +0.18 eV
→ C=C(C=O)C(N)CC: energy change -0.13 eV
→ C=CCOC(C)C=N: energy change +0.72 eV
→ C[C@]12CO[C@H](C1)[C@H]2N: energy change +0.39 eV
→ C=C(C=N)COCC: energy change +0.48 eV